Dissociation, calculated barrier and reaction energy (electronic energies, gas phase; products in contact; closed-shell steps only; machine-learned potential)

(barrier, reaction energy; kcal/mol)
CCN(CN)OCN → C=[NH2+].CCN([O-])CN: 50 ± 2, 48 ± 2
CSC(C=S(C)(=O)[O-])[N+](=O)[O-] → CS/C=C/S(C)(=O)=O.O=N[O-]: 5 ± 1, -12 ± 1
N[C@@]1(Br)CSC[C@H](N=O)O1 → [Br-].[NH2+]=C1CSCC(N=O)O1: 16 ± 1, 4 ± 1
C[C@@H]1SCC(C)(C)N[C@@]1(N)Cl → CC1SCC(C)(C)NC1=[NH2+].[Cl-]: 6 ± 1, -4 ± 1
NCSCSCS → C=[SH+].NCSC[S-]: 69 ± 2, 67 ± 2
C=C1CCC(N)(Cl)NC1 → C=C1CCC(N)=[NH+]C1.[Cl-]: 3 ± 1, -11 ± 1